Computed reactions, easiest found (electronic energies, gas phase; relative to separate molecules; ±3 kJ/mol)

C#N.CC(=O)OCc1cccs1
→ CC(=O)OC[C@]12C=C[C@H](N=C1)S2: ΔE +78 kJ/mol, barrier 177 kJ/mol

* * *

C=C=C=C=NO.C[C-]1[S+]2NC12Br
→ C[C@]12CC#C/C(=N/O)[C@@]1(Br)NS2: ΔE -104 kJ/mol, barrier 135 kJ/mol

* * *

CC#CCC(=O)OC.NO
→ CC#CCC(O)(OC)ON: ΔE -7 kJ/mol, barrier 159 kJ/mol
→ CC#CCC(O)(NO)OC: ΔE -2 kJ/mol, barrier 170 kJ/mol
→ COC(=O)C/C=C(\C)ON: ΔE -128 kJ/mol, barrier 211 kJ/mol
→ C/C=C(\CC(=O)OC)ON: ΔE -123 kJ/mol, barrier 222 kJ/mol